[R]COCOC: calculated barriers against R (gas phase, electronic energies; products apart; closed-shell steps only; lowest routes found; from a machine-learned potential)

R = isopropyl: COCOCC(C)C → CC(C)C.COC=O

| R | barrier (kcal/mol) | reaction energy (kcal/mol) |
|---|---|---|
| amino | 64.5 ± 0.5 | -5.3 ± 0.4 |
| 2-thienyl | 74.8 ± 2.1 | -12.4 ± 0.7 |
| phenoxy | 76.2 ± 0.5 | -7.3 ± 0.5 |
| phenyl | 77.1 ± 2.0 | -12.6 ± 0.4 |
| dimethylphosphino | 80.2 ± 2.1 | -15.6 ± 0.6 |
| acetoxy | 83.0 ± 0.4 | -7.8 ± 0.4 |
| tert-butyl | 85.5 ± 0.4 | -14.1 ± 0.4 |
| ethyl | 86.9 ± 0.3 | -12.6 ± 0.3 |
| benzyl | 88.1 ± 0.5 | -11.5 ± 0.5 |
| isopropyl | 88.6 ± 2.0 | -14.1 ± 0.3 |
| fluoro | 90.3 ± 0.5 | -3.6 ± 0.4 |
| trimethylsilyl | 94.7 ± 0.6 | -17.4 ± 0.6 |
| methyl | 97.6 ± 2.0 | -11.5 ± 0.2 |